Isomers by computed energy, kcal/mol (gas phase, no zero-point energy; best shapes found; machine-learned potential, ±0.6 kcal/mol)

isomer,energy
CO[SiH2]CC1=CCC1C,0.0
C=C/C(=C\C)C([SiH3])OC,35.4
C=C/C(=C/C)C([SiH3])OC,35.6
CO[C@H]([SiH3])C1=CC[C@@H]1C,43.5